Computed reactions, easiest found (electronic energies, gas phase; relative to separate molecules; ±0.8 kcal/mol)

reaction, reaction energy, barrier (kcal/mol)
C#N.CC(=O)OC(=O)CC(N)=O>>CC(=O)OC(=O)CC(N)(O)C#N  2.7  36.7
C#N.CC(=O)OC(=O)CC(N)=O>>CC(=O)O/C(=C/C(N)=O)OC=N  12.6  40.7